Loss of nitrogen, calculated barrier and reaction energy (electronic energies, gas phase; products apart; closed-shell steps only; ±0.6 kcal/mol)

(barrier, reaction energy; kcal/mol)
- C[C@H]1[C@@H](F)[C@H]1N=N → C[C@@H]1C[C@@H]1F.N#N: 57.3, -59.5
- CCC1(N=N)N=CNN1 → CCC1=NCNN1.N#N: 17.6, -51.1
- C=C(C)OC(C)SN=N → C=C(C)OC(C)S.N#N: 26.7, -56.5
- COC#CC(=N)N=N → COC=C=C=N.N#N: 10.3, -59.2
- COC#CC(=N)N=N → COC#C[C]N.N#N: 19.5, -22.7
- C=C(C)C(Cl)(N=N)NC → CNC(Cl)=C(C)C.N#N: 11.7, -54.1
- C=C(C)C(Cl)(N=N)NC → C=C(C)[C-](Cl)[NH2+]C.N#N: 23.4, -3.5
- C=CC(CO)N=N → C/C=C/CO.N#N: 15.1, -55.0
- C=CC(CO)N=N → N#N.OCC1CC1: 39.9, -47.9